Computed reactions, easiest found (gas phase, electronic energies; products apart; closed-shell steps only; machine-learned potential)

reaction, barrier, reaction energy (kJ/mol)
CCCS/C(C)=C(/CC)OC >> C.C=C(OC)C(=C)SCCC  335 ± 9  +65 ± 3
CCCS/C(C)=C(/CC)OC >> CC=C=C(C)SCCC.CO  335 ± 3  +107 ± 3
CCCS/C(C)=C(/CC)OC >> CC/C(OC)=C(\C)C(S)CC  472 ± 9  -2 ± 3
C=C1C(SC)CCN1P(C)C >> C=S.CC1=CCCN1P(C)C  166 ± 3  +116 ± 3
C=C1C(SC)CCN1P(C)C >> C#CN(CCCSC)P(C)C  511 ± 3  +158 ± 3
COCOCN(C)N >> C=NCOCOC.N  307 ± 2  -38 ± 2
COCOCN(C)N >> CN(N)C=O.COC  315 ± 2  -27 ± 2
COCOCN(C)N >> C/N=C/OCOC.N  317 ± 2  -82 ± 2
COCOCN(C)N >> C=O.COCN(C)N  337 ± 2  +62 ± 2